Calculated reaction energies (gas phase, electronic energies; products apart; closed-shell steps only; ±2 kJ/mol)

Start: C#CC(CC1CCC1)C(=O)O

| product | reaction energy (kJ/mol) | kind |
|---|---|---|
| C=C=CCC1CCC1.O=C=O | -32 | loss of carbon dioxide |
| Oc1occc1CC1CCC1 | -49 |  |
| C#CC(=C=O)CC1CCC1.O | 140 | loss of water |
| OC1OC=C=C1CC1CCC1 | 235 |  |

Start: COCC(B(O)O)C(=O)O

| product | reaction energy (kJ/mol) | kind |
|---|---|---|
| COCC1B(O)OC1(O)O | 139 |  |
| COCC(B(O)O)=C(O)O | 56 | [1,3] hydrogen shift |
| COCCB(O)O.O=C=O | -6 | loss of carbon dioxide |
| C.O=CC(B(O)O)C(=O)O | -2 | loss of methane |

Start: C=NC(=C)C(C)CCC

| product | reaction energy (kJ/mol) | kind |
|---|---|---|
| C=C=NC.C=CCCC | 131 |  |
| CCCC1(C)C/C1=N/C | 69 |  |

Start: C[C@@H]1[C@@H](O)[C@H]1[SiH2]CN

| product | reaction energy (kJ/mol) | kind |
|---|---|---|
| CC1C=C1.NC[SiH2]O | 96 |  |
| CC(C=O)C[SiH2]CN | -45 |  |
| C=CC(CO)[SiH2]CN | 13 |  |
| CCC(C=O)[SiH2]CN | -51 |  |